Calculated relative energies of isomers, eV (gas phase, no zero-point energy; best shapes found)

C=C1CC(C)=C(C)C1O  0.00
C=C(C)/C(C)=C(\C)C=O  0.33 ± 0.02
C=C(C=O)C(C)=C(C)C  0.36 ± 0.02
C=C(C)[C@]1(C)C(=C)[C@@H]1O  1.72 ± 0.02

N#CNCc1ccncc1  0.00
N=C=NCc1ccncc1  0.15 ± 0.03
N=C1N=C[C@H]2C=CN=C[C@@H]12  0.70 ± 0.03
N=C=N/C=C1/C=CN=CC1  1.17 ± 0.03
N=C=N/C=C1\C=CN=CC1  1.23 ± 0.03
C=C1C=CN=CC1NC#N  1.28 ± 0.03
N#CN1CC12C=CN=CC2  1.82 ± 0.03
C=NC(=N)C1C=C=CC=N1  3.51 ± 0.03

C[C@]1(CN)O[C@@H](O)N=C1Cl  0.00
C[C@]1(CN)OC=N[C@]1(O)Cl  0.03 ± 0.03
C[C@@]12CN[C@@H](N[C@]1(O)Cl)O2  0.14 ± 0.03
CC(CN)(OC=N)C(=O)Cl  0.21 ± 0.03
CC(O)(CN)/C(Cl)=N\C=O  0.28 ± 0.03
C/C(=C\N)C(O)(Cl)/N=C\O  0.35 ± 0.03
C=C(CN)C(O)(Cl)/N=C\O  0.60 ± 0.03
C[C@]1(CN)OC=[NH+][C@]1([O-])Cl  0.63 ± 0.03

C=C(C/C=C\C)CC(N)=O  0.00
C=C1C/C(=C\C)C(N)(O)C1  0.35 ± 0.03
C=C1C[C@]2(CC)O[C@]2(N)C1  0.63 ± 0.03

CC1=NC=CC(C)N1C  0.00
C=C1NC=CC(C)N1C  0.45 ± 0.03
C=NC(=C)NC/C=C\C  1.29 ± 0.03
C=C1[N-]C=CC(C)[NH+]1C  1.74 ± 0.03

C=C(O)[C@]1([C@@H](C)C(C)C)CP1  0.00
C=C(O)/C(=C/P)C(C)C(C)C  0.11 ± 0.03
CC(C)[C@H](C)[C@@]1(CP)CC1=O  0.72 ± 0.03
C=C1O[C@]1(CP)[C@@H](C)C(C)C  0.92 ± 0.03

O=CC(=C=CO)CBr  0.00
O=C=CC1(CBr)CO1  0.03 ± 0.02
O=C=C=C(CO)CBr  0.14 ± 0.03
O=CC(C#CO)CBr  0.54 ± 0.02
OC1=C=C(CBr)CO1  0.59 ± 0.02
OC#C/C(=C\Br)CO  0.88 ± 0.02
OC#C/C(=C/Br)CO  0.93 ± 0.02
OC#CC1(CBr)CO1  1.41 ± 0.02

C=C=C(CC)N(C)C  0.00
CC1=C(N(C)C)C1C  0.55 ± 0.02
C/C=C(/C)[C]N(C)C  0.56 ± 0.02
CN(C)C1=CC1(C)C  0.59 ± 0.02
C/C=C(\C)[C]N(C)C  0.64 ± 0.02
[CH2-][NH+](C)C1=C(C)C1C  3.50 ± 0.02

C=C(C#N)C(=O)NS  0.00
N=C=C1CSNC1=O  0.36 ± 0.02
C=C(C#N)/C(O)=N\S  0.49 ± 0.02
C=C1C(=N)N(S)C1=O  0.59 ± 0.02
C=C(C#N)C(O)N=S  1.52 ± 0.09

C[C@H]1C[C@H](Cl)C(S)=CS1  0.00
C[C@H]1C[C@H](Cl)C(=S)CS1  0.05 ± 0.03
CC(Cl)C/C=C(/S)C=S  0.79 ± 0.03
C/C=C/C(Cl)/C(S)=C\S  1.02 ± 0.03
C=CC[C@H](Cl)[C@H](S)C=S  1.17 ± 0.03
CC1CC(Cl)=C([SH2+])[CH-]S1  3.46 ± 0.03